Retro-[4+2] cycloaddition: 6 computed examples (gas phase, no zero-point energy; closed-shell steps only; ±0.6 kcal/mol)

barrier in kcal/mol
- C[C@@H]1C=CNO[C@]1(C)Cl → C/C=C/C=N.CC(=O)Cl: 28.2
- F[C@@]12CO[C@@H](C=N1)O2 → C=O.Fc1ncco1: 29.9
- CN1NCOC=C1[SiH3] → C/N=C(\[SiH3])C=O.C=N: 35.9
- N[C@@H]1C=C[C@H](CF)CC1 → C=C.N/C=C/C=C/CF: 62.7
- C[C@@H]1C[C@H](F)CN=N1 → C=CF.C=N/N=C/C: 65.2
- C=CN1C=NOC(CC)=C1C → C=C/N=C/N=O.CC#CCC: 85.5